Isomers, calculated energies in kcal/mol (gas phase, no zero-point energy; best shapes found; ±0.6 kcal/mol)

C[C@@H]1CC=CO[C@@]1(N)F < N=C(F)[C@@H]1CC[C@H](O)C1 < CC(CCC=O)C(=N)F < CC(C/C=C/O)C(=N)F < C/C(CCC=O)=C(\N)F
0.0, 0.8, 4.3, 13.3, 16.8